Easiest reactions found, calculated (electronic energies, gas phase; reactants and products apart; closed-shell steps only; machine-learned potential)

Reactant: O=C1CCCN1CO
Product: C=O.OC1=NCCC1
Barrier: 1.36 ± 0.03 eV
Reaction energy: 1.43 ± 0.02 eV

Reactant: O=C1CCCN1CO
Product: C=O.O=C1CCCN1
Barrier: 2.61 ± 0.02 eV
Reaction energy: 0.93 ± 0.02 eV

Reactant: O=C1CCCN1CO
Product: C=NCCCC(=O)O
Barrier: 2.93 ± 0.02 eV
Reaction energy: 0.55 ± 0.02 eV

Reactant: O=C1CCCN1CO
Product: OCN1CCC=C1O
Barrier: 3.43 ± 0.02 eV
Reaction energy: 1.22 ± 0.02 eV

Reactant: O=C1CCCN1CO
Product: [O-]C1=CCC[NH+]1CO
Barrier: 3.60 ± 0.03 eV
Reaction energy: 1.61 ± 0.02 eV

Reactant: O=C1CCCN1CO
Product: O=CCCC/N=C\O
Barrier: 3.64 ± 0.02 eV
Reaction energy: 1.01 ± 0.02 eV

Reactant: O=C1CCCN1CO
Product: O=CCC/C=N/CO
Barrier: 4.07 ± 0.03 eV
Reaction energy: 1.44 ± 0.02 eV

Reactant: C/C(F)=N\C1=CCCO1
Product: C=C(F)/N=C1\CCCO1
Barrier: 1.67 ± 0.03 eV
Reaction energy: -0.07 ± 0.03 eV

Reactant: C/C(F)=N\C1=CCCO1
Product: F[C@H]1C[C@H]2CCOC2=N1
Barrier: 3.47 ± 0.09 eV
Reaction energy: -0.56 ± 0.03 eV

Reactant: N=C1C[C@H]1/C=[O+]/[BH2-][C@@H]1N[C@@H]1Br
Product: B[C@@H]1N[C@@H]1Br.CC(=N)C=C=O
Barrier: 1.91 ± 0.03 eV
Reaction energy: -0.29 ± 0.03 eV

Reactant: C/C=C/OC(=O)Br
Product: C#CC.O=C(O)Br
Barrier: 2.50 ± 0.02 eV
Reaction energy: 1.14 ± 0.02 eV

Reactant: C=NC=O.CC1(O)O[SiH2]1
Product: C/N=C\O[Si@H]1O[C@@]1(C)O
Barrier: 0.05 ± 0.03 eV
Reaction energy: -2.24 ± 0.03 eV

Reactant: CC/C=C/C(C)(N)CC=O
Product: C=CO.CC/C=C/C(C)=N
Barrier: 1.51 ± 0.03 eV
Reaction energy: 0.93 ± 0.03 eV

Reactant: CC/C=C/C(C)(N)CC=O
Product: CCC[C@H]1OC=C[C@@]1(C)N
Barrier: 2.99 ± 0.03 eV
Reaction energy: -0.17 ± 0.03 eV

Reactant: CC/C=C/C(C)(N)CC=O
Product: CC/C=[C-]/C(C)([NH3+])CC=O
Barrier: 3.19 ± 0.03 eV
Reaction energy: 2.77 ± 0.03 eV

Reactant: CC/C=C/C(C)(N)CC=O
Product: C/C=C\C=C(\C)CC=O.N
Barrier: 3.38 ± 0.03 eV
Reaction energy: 0.49 ± 0.03 eV

Reactant: CC/C=C/C(C)(N)CC=O
Product: CC/C=C/[C@]1(C)C[C@@H](O)N1
Barrier: 3.77 ± 0.03 eV
Reaction energy: 0.44 ± 0.03 eV

Reactant: CC(N)/C(F)=C(/F)Cl
Product: C/C(N)=C(/F)C(F)Cl
Barrier: 3.11 ± 0.03 eV
Reaction energy: -0.46 ± 0.02 eV

Reactant: CC(N)/C(F)=C(/F)Cl
Product: C=C/C(F)=C(/F)Cl.N
Barrier: 3.31 ± 0.02 eV
Reaction energy: 0.61 ± 0.02 eV

Reactant: CC(N)/C(F)=C(/F)Cl
Product: CC=N.F/C=C(\F)Cl
Barrier: 3.38 ± 0.02 eV
Reaction energy: 0.98 ± 0.02 eV

Reactant: CC(N)/C(F)=C(/F)Cl
Product: CC(N)=C=C(F)Cl.F
Barrier: 3.47 ± 0.03 eV
Reaction energy: 0.74 ± 0.02 eV

Reactant: CC(N)/C(F)=C(/F)Cl
Product: CC(N)C(Cl)=C(F)F
Barrier: 4.21 ± 0.03 eV
Reaction energy: -0.23 ± 0.02 eV

Reactant: CCC(=S)C1=[PH]2OC12C
Product: CCC1=C(C(C)=O)PS1
Barrier: 0.19 ± 0.03 eV
Reaction energy: -0.66 ± 0.03 eV

Reactant: CCC(=S)C1=[PH]2OC12C
Product: CCC(=S)C(=P)C(C)=O
Barrier: 1.12 ± 0.03 eV
Reaction energy: 0.26 ± 0.03 eV

Reactant: CCC(=S)C1=[PH]2OC12C
Product: C=C1OP/C1=C(/S)CC
Barrier: 1.29 ± 0.03 eV
Reaction energy: 0.43 ± 0.03 eV

Reactant: CCC(=S)C1=[PH]2OC12C
Product: CCC(=S)C1P=[O+][C-]1C
Barrier: 1.76 ± 0.03 eV
Reaction energy: 1.55 ± 0.03 eV

Reactant: COC1(/C(C)=C/Br)C[SiH2]1
Product: COC1=C(C)C(Br)[SiH2]C1
Barrier: 1.22 ± 0.03 eV
Reaction energy: -1.74 ± 0.03 eV

Reactant: COC1(/C(C)=C/Br)C[SiH2]1
Product: C/C(CBr)=C1/C[SiH2]1.C=O
Barrier: 2.32 ± 0.03 eV
Reaction energy: 0.54 ± 0.03 eV

Reactant: CNC(=S)[C@]12CNC[C@@]1(N)C2
Product: CN/C(S)=C1/CNCC(=N)C1
Barrier: 1.84 ± 0.03 eV
Reaction energy: 0.59 ± 0.03 eV

Reactant: CNC(=S)[C@]12CNC[C@@]1(N)C2
Product: CNC(=S)C1(C)CNCC1=N
Barrier: 2.72 ± 0.03 eV
Reaction energy: -0.46 ± 0.03 eV

Reactant: CNC(=S)[C@]12CNC[C@@]1(N)C2
Product: CNC(=S)C1(C)CNC=C1N
Barrier: 3.20 ± 0.04 eV
Reaction energy: -0.30 ± 0.03 eV

Reactant: CNC(=S)[C@]12CNC[C@@]1(N)C2
Product: C=NC[C@]1(C(=S)NC)C[C@H]1N
Barrier: 4.84 ± 0.03 eV
Reaction energy: 0.81 ± 0.03 eV

Reactant: B/C=C(\CN)C(C)O
Product: B/C=C(/C=C)CN.O
Barrier: 2.96 ± 0.02 eV
Reaction energy: 0.60 ± 0.02 eV

Reactant: CC(C=O)NS
Product: C/C=C/O.N=S
Barrier: 2.27 ± 0.02 eV
Reaction energy: 1.80 ± 0.09 eV

Reactant: CC(C=O)NS
Product: CC=N.O=CS
Barrier: 2.89 ± 0.02 eV
Reaction energy: 0.12 ± 0.02 eV

Reactant: CC(C=O)NS
Product: C/C(=C\O)NS
Barrier: 3.23 ± 0.02 eV
Reaction energy: 0.36 ± 0.02 eV

Reactant: CC(C=O)NS
Product: CC1COSN1
Barrier: 3.24 ± 0.02 eV
Reaction energy: 0.23 ± 0.02 eV